Calculated reaction energies (gas phase, electronic energies; reactants and products apart; machine-learned potential, ±3 kJ/mol)

Reactions of O=C1OC1(Cl)Cl.SN1C=NCO1
  O[C@]1([C@@H]2N=CON2S)OC1(Cl)Cl   ΔE -102 kJ/mol

Reactions of CN1CC1=O.N/C=C(/F)PF
  CN(CC=O)P(F)/C(F)=C\N   ΔE -217 kJ/mol

Reactions of ClC=C=C1CN1.NC1(N=O)CO1
  O=NC1(N/C(=C/Cl)[C-]2C[NH2+]2)CO1   ΔE -5 kJ/mol

Reactions of C/C=C(\CC)N(C)C(N)NO
  CCC(CC)=NC.N/C=N\O   ΔE -15 kJ/mol
  C/C=C(\CC)NC.N=CNO   ΔE +40 kJ/mol

Reactions of C#CNBN.NC1CN1N
  C#CN[BH-](N)C/[N+](N)=C/N   ΔE +1 kJ/mol
  C=C(NBN)C1(N)CN1N   ΔE -172 kJ/mol

Reactions of CO/C(C#CC=S)=N/CS
  C=NC(=C=C(S)C=S)OC   ΔE +30 kJ/mol
  CO/C(C#CC=S)=[NH+]/C[S-]   ΔE +124 kJ/mol
  COC(=C=CC=S)/N=C\S   ΔE +14 kJ/mol
  COC1=NCSC1C1=CS1   ΔE -17 kJ/mol
  COC1=C=C(C=S)SCN1   ΔE -14 kJ/mol